Calculated reaction path (gas phase, no zero-point energy; from a machine-learned potential, ±3 kJ/mol)

C[C@@H]1CC[C@@H](C(N)=O)CC1 → C[C@@H]1CC[C@@H](C(=N)O)CC1 ([1,3] hydrogen shift)

Start (Å)
C 0.65 1.03 0.83
C 0.80 1.31 -0.66
C -0.50 0.96 -1.40
C -1.18 -0.26 -0.76
C -0.16 -1.18 -0.11
C 0.53 -0.48 1.08
C -0.22 0.74 -2.88
C -0.27 -0.75 2.34
N 0.24 -1.71 3.16
O -1.32 -0.19 2.59
H 1.50 1.43 1.40
H -0.25 1.52 1.21
H 1.06 2.35 -0.83
H 1.62 0.71 -1.06
H -1.17 1.82 -1.30
H -1.75 -0.80 -1.52
H -1.89 0.06 0.00
H -0.63 -2.11 0.22
H 0.60 -1.47 -0.84
H 1.53 -0.91 1.20
H 0.31 1.59 -3.32
H 0.39 -0.15 -3.03
H -1.15 0.61 -3.44
H 1.13 -2.15 2.98
H -0.27 -1.95 3.99

Saddle point (Å), 189 kJ/mol above the start
C 0.70 0.98 0.84
C 0.79 1.32 -0.64
C -0.52 0.97 -1.37
C -1.18 -0.26 -0.73
C -0.13 -1.21 -0.16
C 0.62 -0.55 1.02
C -0.26 0.75 -2.86
C -0.06 -0.90 2.30
N 0.31 -1.71 3.25
O -1.22 -0.43 2.63
H 1.55 1.37 1.39
H -0.20 1.43 1.26
H 1.02 2.38 -0.78
H 1.62 0.76 -1.09
H -1.20 1.81 -1.26
H -1.79 -0.78 -1.47
H -1.85 0.04 0.08
H -0.58 -2.15 0.16
H 0.59 -1.46 -0.94
H 1.63 -0.96 1.06
H 0.26 1.61 -3.29
H 0.36 -0.13 -3.01
H -1.19 0.61 -3.40
H 1.18 -2.23 3.25
H -0.87 -1.25 3.61

Product (Å), 48 kJ/mol from the start
C 0.70 0.89 0.87
C 0.81 1.27 -0.60
C -0.50 0.98 -1.34
C -1.22 -0.23 -0.71
C -0.22 -1.24 -0.15
C 0.61 -0.64 1.01
C -0.23 0.77 -2.82
C 0.06 -1.02 2.35
N 0.64 -1.62 3.30
O -1.23 -0.65 2.50
H 1.56 1.26 1.45
H -0.19 1.36 1.30
H 1.08 2.32 -0.71
H 1.62 0.69 -1.05
H -1.15 1.85 -1.23
H -1.85 -0.71 -1.46
H -1.87 0.10 0.10
H -0.74 -2.14 0.19
H 0.46 -1.55 -0.94
H 1.62 -1.05 0.96
H 0.32 1.61 -3.25
H 0.36 -0.13 -2.98
H -1.16 0.65 -3.38
H 1.60 -1.84 3.05
H -1.49 -0.94 3.39

Changing bonds at start, saddle and product (Å; atoms numbered as listed): N9–H25 1.00, 1.32, 2.23; O10–H25 2.48, 1.32, 0.97